Lowest calculated barriers found (electronic energies, gas phase; reactants and products apart; closed-shell steps only)

{"reactant": "CO[C@@]12C[C@@H]1[C@@H]2C", "reactions_kcal_mol": [{"product": "C/C=C\\C[C]OC", "reaction_energy": 13.3, "barrier": 28.1, "error": 0.3}, {"product": "C=C/C(=C\\C)OC", "reaction_energy": -33.0, "barrier": 39.1, "error": 0.3}, {"product": "C/C=C\\CC(C)=O", "reaction_energy": -53.7, "barrier": 69.5, "error": 0.6}]}
{"reactant": "CSCCC=O.C[C@@H]1S[C@H]1O", "reactions_kcal_mol": [{"product": "CSCC[C@H](O)O[C@@H]1S[C@H]1C", "reaction_energy": -15.2, "barrier": 35.1, "error": 0.8, "type": "addition"}, {"product": "CS[C@H](CC=O)[C@@H](O)[C@H](C)S", "reaction_energy": -21.9, "barrier": 56.2, "error": 0.8}, {"product": "CCSC.C[C@@H]1S[C@H]1OC=O", "reaction_energy": -8.9, "barrier": 67.3, "error": 0.8}]}
{"reactant": "C[C@@H]1O/C(=C\\Cl)CC[C@H]1S", "reactions_kcal_mol": [{"product": "C/C=C(\\S)CCC(=O)CCl", "reaction_energy": -0.2, "barrier": 59.9, "error": 0.7}, {"product": "C=CC(S)CC/C(O)=C/Cl", "reaction_energy": 10.7, "barrier": 68.5, "error": 0.7}, {"product": "C[C@H](O)[C@H](S)CC=C=CCl", "reaction_energy": 29.3, "barrier": 85.5, "error": 0.7}]}
{"reactant": "CC[C@@H]1C[C@]1(C)N", "reactions_kcal_mol": [{"product": "C=C(CC)C(C)N", "reaction_energy": -5.1, "barrier": 64.8, "error": 0.6}, {"product": "CC[C@@H]1[CH-][C@]1(C)[NH3+]", "reaction_energy": 71.3, "barrier": 76.5, "error": 0.5, "type": "[1,3] hydrogen shift"}, {"product": "C=C1CC1CC.N", "reaction_energy": 28.0, "barrier": 77.1, "error": 0.5, "type": "loss of ammonia"}, {"product": "CCCCC(C)=N", "reaction_energy": -12.8, "barrier": 83.3, "error": 0.5}]}
{"reactant": "C=CC(C#CO)OC", "reactions_kcal_mol": [{"product": "CO[C@@H]1C(=C=O)[C@H]1C", "reaction_energy": -20.1, "barrier": 36.3, "error": 0.3}, {"product": "C=CC=C=CO.C=O", "reaction_energy": -2.8, "barrier": 44.7, "error": 0.4, "type": "loss of formaldehyde"}, {"product": "C=CC=C=C=O.CO", "reaction_energy": -5.4, "barrier": 45.6, "error": 0.3, "type": "loss of methanol"}, {"product": "C/C=C/C#CO.C=O", "reaction_energy": 3.8, "barrier": 46.1, "error": 0.4, "type": "loss of formaldehyde"}, {"product": "C/C=C\\C#CO.C=O", "reaction_energy": 3.3, "barrier": 46.4, "error": 0.3, "type": "loss of formaldehyde"}, {"product": "C=CC(C=C=O)OC", "reaction_energy": -32.2, "barrier": 60.8, "error": 0.3}]}
{"reactant": "C[C@@H](O)[C@H]([C@H](O)F)N1CCO1", "reactions_kcal_mol": [{"product": "C=N[C@@H]([C@H](O)F)[C@@H](C)O.C=O", "reaction_energy": -24.5, "barrier": 37.9, "error": 2.1, "type": "retro-[2+2] cycloaddition"}, {"product": "C[C@@H](O)[C@H]([C@H](O)F)N1[CH-]C[OH+]1", "reaction_energy": 90.4, "barrier": 99.3, "error": 0.8, "type": "hydrogen shift"}]}
{"reactant": "CC[C@@]1(N)[C@@H](N)[C@@H]1O", "reactions_kcal_mol": [{"product": "CCC(=N)C(O)CN", "reaction_energy": -18.0, "barrier": 59.1, "error": 0.6}, {"product": "CCC(N)/C(O)=C/N", "reaction_energy": -16.7, "barrier": 60.0, "error": 0.7}, {"product": "CC[C@@]1([NH3+])[C-](N)[C@@H]1O", "reaction_energy": 60.5, "barrier": 66.0, "error": 0.6, "type": "[1,3] hydrogen shift"}]}
{"reactant": "C1OC2(CNO2)OCS1", "reactions_kcal_mol": [{"product": "C=O.C=S.O=C1CNO1", "reaction_energy": 30.3, "barrier": 47.0, "error": 0.7}, {"product": "C=N.O=C1OCSCO1", "reaction_energy": -35.9, "barrier": 51.2, "error": 2.1, "type": "retro-[2+2] cycloaddition"}]}